Isomers by computed energy, kJ/mol (gas phase, no zero-point energy; best shapes found; machine-learned potential)

isomer,energy
C=C(C(C)=S)/C(CO)=N/C,0
C/N=C1\COC1(C)C(C)=S,18 ± 3
C=N[C@@]12CO[C@]1(C)[C@@]2(C)S,92 ± 3

isomer,energy
O=CC1C=CCCC1,0
O/C=C1/C=CCCC1,10 ± 1
C=C(C=O)/C=C\CC,71 ± 1
C=CC/C(C=C)=C/O,113 ± 1

isomer,energy
CCC1C=NCNC1=S,0
CCC1C=NCN=C1S,37 ± 3
C=N[C@@H]1SC(=N)[C@@H]1CC,90 ± 3
CCC1C=N[CH-][NH+]=C1S,121 ± 3
CCC(C=S)/C=N\C=N,128 ± 3
CCC1C=[NH+]CN=C1[S-],152 ± 3

isomer,energy
N=C(CN)C(CO)CO,0
NCC(N)=C(CO)CO,20 ± 3
NC1(C(CO)CO)CN1,72 ± 3